Lowest calculated barriers found (gas phase, no zero-point energy; relative to separate molecules; ±0.7 kcal/mol)

Start: C1=CCC=C1.O=C(Cl)CBr
→ Cl[C@]1(CBr)O[C@H]2C=C[C@@H]1C2: energy change -7.3 kcal/mol; barrier 21.1 kcal/mol  ([4+2] cycloaddition)
→ Cl[C@]1(CBr)O[C@@H]2C=C[C@H]1C2: energy change -5.3 kcal/mol; barrier 22.2 kcal/mol  ([4+2] cycloaddition)
→ O=C(CBr)[C@H]1C=C[C@@H](Cl)C1: energy change -17.9 kcal/mol; barrier 30.9 kcal/mol
→ OC(Cl)(CBr)C1C=CC=C1: energy change -13.3 kcal/mol; barrier 34.4 kcal/mol  (addition)
→ O=C(CBr)[C@H]1C=CC[C@H]1Cl: energy change -16.8 kcal/mol; barrier 37.6 kcal/mol
→ O=C(Cl)[C@H](Br)[C@@H]1C=CCC1: energy change -22.1 kcal/mol; barrier 41.1 kcal/mol  (addition)
→ Cl/C(=C\Br)OC1CC=CC1: energy change +5.9 kcal/mol; barrier 41.4 kcal/mol  (addition)